[1,2] hydrogen shift: 10 computed examples (gas phase, no zero-point energy; closed-shell steps only; ±0.6 kcal/mol)

(barrier, reaction energy; kcal/mol)
CC(=O)[C@@](C)(CF)[C@@H]1CS1 | CC(=O)C(C)(CF)C1[CH-][SH+]1 | 72.3 | 61.4
C[C@@H]1CCON2CC=N[C@@H]12 | CC1CCON2CC=[NH+][C-]12 | 74.7 | 36.5
CNC1=C(F)NC1 | CNC1[CH-][NH+]=C1F | 61.1 | 33.7
CB1CN1C(C)C | C[BH-]1C=[N+]1C(C)C | 53.1 | 18.6
N[SiH2]C#CN=O | N/[SiH]=C/C#[N+][O-] | 39.3 | -13.3
C=C(C)C(=C)C(N)C=O | C=C(C)C(=C)C(=[NH2+])C[O-] | 48.7 | 46.8
C=CC1=[C-][O+]=C(C)C1P | C=CC1[C]OC(C)=C1P | 24.6 | -11.3
CCC(=[OH+])[BH-](Cl)C(C)=O | CCC(O)B(Cl)C(C)=O | 9.4 | 2.2
OC/C=N\OCO | OC[C]NOCO | 77.3 | 40.0
C/N=C(/CN)SSC#CO | C/N=C(/CN)S[S+]=C=C[O-] | 56.6 | 1.0